Calculated start, saddle point and product (electronic energies, gas phase; from a machine-learned potential, ±0.7 kcal/mol)

C=CC(Br)OC/C=C/SC → C=CC(=O)Br.C=CCSC

Start (Å)
C 2.383 1.458 2.830
C 1.128 1.360 2.400
C 0.663 1.039 1.019
O -0.379 1.879 0.709
C -1.081 1.557 -0.499
C -1.662 0.182 -0.486
C -1.259 -0.758 -1.347
Br 2.135 1.181 -0.325
S -1.994 -2.335 -1.476
C -0.623 -3.249 -2.205
H 2.582 1.661 3.872
H 3.224 1.347 2.164
H 0.303 1.491 3.089
H 0.384 -0.009 0.912
H -1.858 2.316 -0.560
H -0.404 1.678 -1.346
H -2.429 -0.036 0.248
H -0.469 -0.542 -2.059
H -0.273 -2.750 -3.106
H -1.006 -4.230 -2.472
H 0.195 -3.360 -1.499

Saddle point (Å), 39.3 kcal/mol above the start
C 2.028 -0.109 2.114
C 0.890 0.524 1.847
C 0.477 1.130 0.543
O -0.240 2.157 0.548
C -1.650 1.998 -1.020
C -2.048 0.709 -0.791
C -1.097 -0.302 -1.017
Br 2.037 1.186 -0.830
S -1.410 -1.959 -0.587
C 0.238 -2.631 -0.866
H 2.198 -0.518 3.099
H 2.809 -0.209 1.375
H 0.122 0.640 2.603
H -0.114 0.208 -0.033
H -2.259 2.834 -0.710
H -0.840 2.209 -1.702
H -2.903 0.504 -0.162
H -0.357 -0.148 -1.799
H 0.544 -2.475 -1.897
H 0.180 -3.698 -0.663
H 0.952 -2.169 -0.187

Product (Å), -4.6 kcal/mol from the start
C 1.602 1.004 1.862
C 0.671 1.937 1.665
C 0.576 2.811 0.483
O -0.169 3.723 0.364
C -1.890 1.128 -1.005
C -1.579 0.064 -0.267
C -0.485 -0.892 -0.609
Br 1.809 2.385 -0.991
S -1.193 -2.535 -0.903
C 0.334 -3.488 -0.934
H 1.604 0.422 2.772
H 2.371 0.810 1.128
H -0.097 2.143 2.398
H 0.218 -0.980 0.223
H -2.690 1.795 -0.718
H -1.344 1.360 -1.909
H -2.143 -0.156 0.633
H 0.058 -0.556 -1.492
H 0.986 -3.152 -1.739
H 0.061 -4.526 -1.112
H 0.855 -3.417 0.019

Changing bonds at start, saddle and product (Å; atoms numbered as listed): C3–H14 1.09, 1.24, 3.82; O4–C5 1.43, 2.12, 3.40; C7–H14 2.89, 1.48, 1.09